Computed reactions, easiest found (gas phase, no zero-point energy; relative to separate molecules; products apart, ions in contact; closed-shell steps only; machine-learned potential)

{
  "reactant": "C#C/C(=C\\N)SC",
  "reactions_kcal_mol": [
    {
      "product": "C=C=C(C=N)SC",
      "barrier": 44.3,
      "reaction_energy": 0.7,
      "error": 0.5,
      "type": "[1,5] hydrogen shift"
    },
    {
      "product": "C=C=C=CN.C=S",
      "barrier": 52.5,
      "reaction_energy": 39.1,
      "error": 0.5
    }
  ]
}


{
  "reactant": "C#CCCC(=[NH2+])OC(C)=O",
  "reactions_kcal_mol": [
    {
      "product": "C#CC/C=C(/N)OC(C)=[OH+]",
      "barrier": 42.6,
      "reaction_energy": 34.2,
      "error": 0.7,
      "type": "[1,5] hydrogen shift"
    },
    {
      "product": "C#CCCC(=N)O.CC#[O+]",
      "barrier": 65.8,
      "reaction_energy": 44.8,
      "error": 0.7
    }
  ]
}


{
  "reactant": "CC(NF)/C(Cl)=C(/Cl)CBr",
  "reactions_kcal_mol": [
    {
      "product": "CC(=N)/C(Cl)=C(/Cl)CBr.F",
      "barrier": 50.0,
      "reaction_energy": -38.8,
      "error": 0.7,
      "type": "loss of hydrogen fluoride"
    },
    {
      "product": "CNC(F)/C(Cl)=C(/Cl)CBr",
      "barrier": 59.0,
      "reaction_energy": -40.2,
      "error": 0.7
    },
    {
      "product": "C[C@@H](N)[C@](F)(Cl)/C(Cl)=C\\Br",
      "barrier": 64.0,
      "reaction_energy": -39.7,
      "error": 2.1
    },
    {
      "product": "C[C@@H]1N[C@@H](Br)C(Cl)=C1Cl.F",
      "barrier": 66.9,
      "reaction_energy": -49.7,
      "error": 2.2,
      "type": "loss of hydrogen fluoride"
    },
    {
      "product": "C[C@@H]1N(F)[C@@]1(Cl)[C@H](Cl)CBr",
      "barrier": 68.9,
      "reaction_energy": 10.3,
      "error": 0.7
    },
    {
      "product": "C[C@@H]1N(F)[C@]1(Cl)[C@@H](Cl)CBr",
      "barrier": 71.0,
      "reaction_energy": 9.4,
      "error": 0.8
    },
    {
      "product": "CC(NF)C(Cl)=C=CBr.Cl",
      "barrier": 80.2,
      "reaction_energy": 30.4,
      "error": 0.7,
      "type": "loss of hydrogen chloride"
    }
  ]
}


{
  "reactant": "CC1=CC(C)N(C)NC1",
  "reactions_kcal_mol": [
    {
      "product": "CNC(C)/C=C(/C)C=N",
      "barrier": 63.4,
      "reaction_energy": -8.5,
      "error": 0.6
    },
    {
      "product": "CC1=C[C-](C)N(C)[NH2+]C1",
      "barrier": 70.1,
      "reaction_energy": 62.5,
      "error": 0.7,
      "type": "hydrogen shift"
    },
    {
      "product": "C=NC(C)/C=C(/C)CN",
      "barrier": 70.4,
      "reaction_energy": -4.0,
      "error": 0.6
    },
    {
      "product": "CC1=CC(C)N(C)[NH2+][CH-]1",
      "barrier": 83.8,
      "reaction_energy": 48.6,
      "error": 0.7,
      "type": "[1,2] hydrogen shift"
    },
    {
      "product": "C=NN(C)C(C)/C=C/C",
      "barrier": 109.3,
      "reaction_energy": 13.5,
      "error": 0.7
    }
  ]
}


{
  "reactant": "C#CCF.C=C1C2=NC12",
  "reactions_kcal_mol": [
    {
      "product": "FCC1=CCC2=C3C2N13",
      "barrier": 29.4,
      "reaction_energy": -8.3,
      "error": 0.7,
      "type": "[4+2] cycloaddition"
    }
  ]
}


{
  "reactant": "CC[SiH2][SiH3].NNc1ncc(Br)o1",
  "reactions_kcal_mol": [
    {
      "product": "CC[SiH2][SiH2][C@@]1(Br)C=N[C@H](NN)O1",
      "barrier": 35.2,
      "reaction_energy": -16.7,
      "error": 0.8,
      "type": "addition"
    },
    {
      "product": "CC[Si@@H]([SiH3])[C@@]1(Br)C=N[C@H](NN)O1",
      "barrier": 39.2,
      "reaction_energy": -17.0,
      "error": 0.8,
      "type": "addition"
    },
    {
      "product": "CC[Si@@H]([SiH3])[C@]1(NN)N=C[C@@H](Br)O1",
      "barrier": 41.6,
      "reaction_energy": -15.5,
      "error": 0.8,
      "type": "addition"
    },
    {
      "product": "Br.CC[SiH]([SiH3])c1cnc(NN)o1",
      "barrier": 60.4,
      "reaction_energy": -21.0,
      "error": 2.2
    },
    {
      "product": "C[C@@H]([SiH2][SiH3])[C@]1(NN)N=C[C@@H](Br)O1",
      "barrier": 61.9,
      "reaction_energy": -12.7,
      "error": 0.9,
      "type": "addition"
    },
    {
      "product": "C[C@@H]([SiH2][SiH3])[C@]1(Br)C=N[C@@H](NN)O1",
      "barrier": 63.9,
      "reaction_energy": -11.5,
      "error": 0.8,
      "type": "addition"
    },
    {
      "product": "CC[Si@@H]([SiH3])[C@H]1N=C(NN)O[C@@H]1Br",
      "barrier": 68.2,
      "reaction_energy": -27.4,
      "error": 0.8,
      "type": "addition"
    }
  ]
}